Isomers, calculated energies in kcal/mol (electronic energies, gas phase; best shapes found; ±0.5 kcal/mol)

O=C=C/C(Br)=N/O  0.0
O=C=C/C(Br)=[NH+]\[O-]  12.2
O=C=C=C(Br)NO  18.3
[O-]/[NH+]=C(/Br)C#CO  46.4

C=CN[SiH](N)O  0.0
C=NC[SiH](N)O  24.7
N[Si@@H](O)[C@H]1CN1  33.1
N[SiH]([O-])[NH+]1CC1  43.0
[CH2-]/[NH+]=C\[SiH](N)O  50.0